Isomers, calculated energies in kcal/mol (gas phase, no zero-point energy; best shapes found)

C#CC#CNC < C=C=C=C1CN1 < C#CC1=CN1C
0, 12 ± 1, 39 ± 1

CNC/C=C\C(=O)C=O < C/C=C\O/C(C=O)=N\C < C=CC(O)/C(C=O)=N/C < C=CC(O)C(=C=O)NC < C=C=CC(O)(C=O)NC ≈ C=C[C@@H]1O[C@]1(C=O)NC
0, 4 ± 1, 5 ± 1, 14 ± 1, 15 ± 1, 15 ± 1

C=NCC(CF)C(=O)CCC ≈ CC/C=C1\OCNCC1CF < C=NCO/C(=C\CC)CCF
0, 0, 22 ± 1

CO/C=C1\O[C@@H](C)C[C@@H]1C < C=CCC(C)C(=O)COC < C=CCC(C)/C(O)=C/OC
0, 3 ± 1, 10 ± 1

C/C=C1\SCCC1N < CC[C@@]12N[C@@H]1CCS2 < C/C=C(/C=N)SCC < C=CC(N)C(=S)CC
0, 12 ± 1, 14 ± 1, 19 ± 1

CN[C@@H]([SiH2]O)N(S)[C@@H](C)S < CN[C@@H]([SiH3])N(S)[C@@H](C)SO < C[NH2+][C@@H]([SiH2-])N(S)[C@@H](C)SO
0, 52 ± 1, 88 ± 1

CC(=N)/C(CO)=N/C(=O)Cl < CC(=[NH2+])C(C=O)/N=C(\[O-])Cl < CC1(N)OC/C1=N\C(=O)Cl < CC1(N)OC=C1/N=C(\O)Cl < C[C@@]12N[C@]1(NC(=O)Cl)CO2 < N[C@@]12C[C@]1(/N=C(\O)Cl)CO2
0, 8 ± 1, 12 ± 1, 21 ± 1, 24 ± 1, 36 ± 1

O=CC1=CC(=O)OC1=O < O=C=CC1(C=O)OC1=O < O=C=Cc1cooc1=O
0, 46 ± 1, 72 ± 1

FC/C=C/C#CCCl < F/C=C/CC#CCCl < C=CC(F)C#CCCl < CC(F)C=C=C=CCl < FCCC=C=C=CCl < C=C=C(Cl)[C@@H]1C[C@H]1F ≈ F[C@@H]1C[C@H]1C#CCCl
0, 2 ± 1, 5 ± 1, 6 ± 1, 8 ± 1, 9 ± 1, 9 ± 1

C=NC(S)CN < CNN(C)C=S < CN1NCC1S < C[N-]NCC=[SH+]
0, 8 ± 1, 29 ± 1, 63 ± 2